Calculated reactions, lowest barriers found (gas phase, electronic energies; products apart; closed-shell steps only)

reaction, barrier, reaction energy (kcal/mol)
C=C1CSC1N(C)N>>C=C(C=S)CN(C)N,57 ± 2,2 ± 1
C=C1CSC1N(C)N>>C/C(C=S)=C\N(C)N,73 ± 2,-5 ± 1
C=C1CSC1N(C)N>>CN1NC[C@@H]2CS[C@H]21,87 ± 1,13 ± 1
CNC(C)CN=N>>C/C=N/C.C=NN,46 ± 1,13 ± 1
CNC(C)CN=N>>CNC(C)C=[N+]=[N-].[H][H],56 ± 1,29 ± 1
CNC(C)CN=N>>CNC(C)C.N#N,69 ± 2,-55 ± 1
CNC(C)CN=N>>C=CCN=N.CN,75 ± 1,21 ± 1
CNC(C)CN=N>>C/C=N/C.CN=N,100 ± 1,15 ± 1